Lowest calculated barriers found (electronic energies, gas phase; reactants and products apart; closed-shell steps only)

reactant: CC1=C(/N=C\O)OC1
product: C=C(C)C(=O)/N=C\O
barrier: 25.0 ± 0.6 kcal/mol
reaction energy: -33.4 ± 0.6 kcal/mol

reactant: CC1=C(/N=C\O)OC1
product: CC(=C=NC=O)CO
barrier: 25.1 ± 0.6 kcal/mol
reaction energy: 0.3 ± 0.6 kcal/mol

reactant: CCOC1(Cl)CC1
product: CCOC1=CC1.Cl
barrier: 53.0 ± 0.5 kcal/mol
reaction energy: 42.8 ± 0.5 kcal/mol

reactant: CCOC1(Cl)CC1
product: C=C(CCl)OCC
barrier: 54.0 ± 2.1 kcal/mol
reaction energy: -10.3 ± 0.5 kcal/mol

reactant: CCOC1(Cl)CC1
product: C=CC(Cl)OCC
barrier: 69.0 ± 0.5 kcal/mol
reaction energy: -7.8 ± 0.5 kcal/mol

reactant: CCOC1(Cl)CC1
product: C/C=[O+]/[C-](Cl)CC
barrier: 73.1 ± 2.1 kcal/mol
reaction energy: 36.4 ± 0.5 kcal/mol

reactant: CCOC1(Cl)CC1
product: CCO.ClC1=CC1
barrier: 85.3 ± 0.5 kcal/mol
reaction energy: 46.3 ± 0.5 kcal/mol

reactant: C=C=C(C[SiH3])C([SiH3])CC
product: C=C[C@]1([C@@H]([SiH3])CC)C[SiH2]1
barrier: 47.2 ± 2.1 kcal/mol
reaction energy: 1.2 ± 0.6 kcal/mol

reactant: C=C=C(C[SiH3])C([SiH3])CC
product: C#CC(=C)C([SiH3])CC.[SiH4]
barrier: 69.8 ± 0.6 kcal/mol
reaction energy: 30.9 ± 0.6 kcal/mol

reactant: C=CC(C)/C(C)=C(\Cl)[SiH2]N
product: C[C@H]1[C@H](C)C1(C)/C(Cl)=[SiH]/N
barrier: 50.1 ± 0.7 kcal/mol
reaction energy: 23.4 ± 0.7 kcal/mol

reactant: C=CC(C)/C(C)=C(\Cl)[SiH2]N
product: C=C1[C@H](C)CC[C@@]1(Cl)[SiH2]N
barrier: 71.4 ± 2.1 kcal/mol
reaction energy: -17.4 ± 0.7 kcal/mol

reactant: C=CC(C)/C(C)=C(\Cl)[SiH2]N
product: C#C.C/C=C(\C)C(Cl)[SiH2]N
barrier: 71.7 ± 0.7 kcal/mol
reaction energy: 39.2 ± 0.7 kcal/mol

reactant: C=CC(C)/C(C)=C(\Cl)[SiH2]N
product: C=CC(C)C(C)=C=[SiH]N.Cl
barrier: 74.8 ± 0.7 kcal/mol
reaction energy: 44.1 ± 0.7 kcal/mol

reactant: BCC(C)CO.FOCOOCl
product: CC(CO)CBF.OCOOCl
barrier: 44.4 ± 2.2 kcal/mol
reaction energy: -132.7 ± 0.9 kcal/mol

reactant: F[C@H]1CC[C@@H](S)C1
product: F.SC1C=CCC1
barrier: 57.7 ± 0.5 kcal/mol
reaction energy: 12.7 ± 0.5 kcal/mol

reactant: F[C@H]1CC[C@@H](S)C1
product: F.SC1CC=CC1
barrier: 62.2 ± 0.5 kcal/mol
reaction energy: 13.5 ± 0.5 kcal/mol

reactant: F[C@H]1CC[C@@H](S)C1
product: C1C[C@H]2S[C@H]2C1.F
barrier: 63.8 ± 0.5 kcal/mol
reaction energy: 7.7 ± 0.5 kcal/mol

reactant: F[C@H]1CC[C@@H](S)C1
product: FC1CC=CC1.S
barrier: 69.8 ± 0.5 kcal/mol
reaction energy: 19.2 ± 0.5 kcal/mol

reactant: F[C@H]1CC[C@@H](S)C1
product: FC1C=CCC1.S
barrier: 73.0 ± 2.1 kcal/mol
reaction energy: 19.4 ± 0.5 kcal/mol

reactant: F[C@H]1CC[C@@H](S)C1
product: CC(F)CCC=S
barrier: 75.9 ± 0.5 kcal/mol
reaction energy: 12.6 ± 0.5 kcal/mol

reactant: F[C@H]1CC[C@@H](S)C1
product: CCC(F)CC=S
barrier: 77.1 ± 0.5 kcal/mol
reaction energy: 14.0 ± 0.5 kcal/mol

reactant: CSC1(S)CO1.N/C(=C/F)SS
product: CSC1(S)CO1.N=C(CF)SS
barrier: 12.9 ± 0.8 kcal/mol
reaction energy: -9.4 ± 0.8 kcal/mol

reactant: CSC1(S)CO1.N/C(=C/F)SS
product: CSC1(S)CO1.NC(CF)=S=S
barrier: 22.2 ± 0.8 kcal/mol
reaction energy: -13.3 ± 0.8 kcal/mol

reactant: CC1(F)CC1(O)O
product: C=C(C)C(=O)O.F
barrier: 33.5 ± 0.6 kcal/mol
reaction energy: -26.9 ± 0.5 kcal/mol

reactant: CC1(F)CC1(O)O
product: CC1(F)CC1=O.O
barrier: 51.1 ± 0.5 kcal/mol
reaction energy: 22.9 ± 0.5 kcal/mol

reactant: CC1(F)CC1(O)O
product: C=C1CC1(O)O.F
barrier: 67.3 ± 0.5 kcal/mol
reaction energy: 25.9 ± 0.5 kcal/mol

reactant: CC1(F)CC1(O)O
product: CC1=CC1(O)O.F
barrier: 74.5 ± 0.5 kcal/mol
reaction energy: 29.1 ± 0.5 kcal/mol

reactant: CC1(F)CC1(O)O
product: CC1(F)C=C1O.O
barrier: 81.0 ± 0.5 kcal/mol
reaction energy: 32.5 ± 0.5 kcal/mol